Computed barriers and reaction energies (gas phase, electronic energies; products apart; machine-learned potential)

reactant: C[C@H:1]1N[C@@H:2]1/C(O)=C(\Br)CO
product: C/[CH:1]=[NH+]\[CH-:2]/C(O)=C(\Br)CO
bonds: broken C1–C2
barrier: 205 ± 9 kJ/mol
reaction energy: +54 ± 3 kJ/mol

reactant: C[C@H:1]1[NH:2][C@@H:3]1/C(O)=C(\Br)CO
product: C[C:1](=[NH:2])[CH2:3]/C(O)=C(\Br)CO
bonds: broken C1–H4, N2–C3; formed C3–H4
barrier: 263 ± 9 kJ/mol
reaction energy: -70 ± 3 kJ/mol

reactant: C[C@H:1]1[NH:2][C@@H:3]1/C(O)=C(\Br)CO
product: C/[C:1]([NH2:2])=[CH:3]/C(O)=C(\Br)CO
bonds: broken C1–H4, N2–C3; formed N2–H4
barrier: 274 ± 9 kJ/mol
reaction energy: -73 ± 3 kJ/mol

reactant: C[C@H]1N[C@@H]1/C(O)=[C:1](\[Br:2])[CH2:3]O
product: C[C@H]1N[C@@H]1C(O)=[C:1]=[CH:3]O.[BrH:2]
bonds: broken C1–Br2, C3–H4; formed Br2–H4
barrier: 287 ± 3 kJ/mol
reaction energy: +146 ± 3 kJ/mol

reactant: C[C@H:1]1[NH:2][C@@H:3]1/C(O)=C(\Br)CO
product: C/[CH:1]=[N:2]/[CH2:3]/C(O)=C(\Br)CO
bonds: broken C1–C3, N2–H4; formed C3–H4
barrier: 287 ± 3 kJ/mol
reaction energy: -34 ± 3 kJ/mol

reactant: C[C@H]1N[C@@H:1]1/C(O)=C(\Br)[CH2:2][OH:3]
product: CC1N/[C:1]1=C(\O)C(Br)=[CH2:2].[OH2:3]
bonds: broken C1–H4, C2–O3; formed O3–H4
barrier: 337 ± 3 kJ/mol
reaction energy: +99 ± 3 kJ/mol